Computed reactions, easiest found (gas phase, no zero-point energy; reactants and products apart; from a machine-learned potential, ±0.5 kcal/mol)

# FC1(S)OC1=S.S/C=C1\CO1
* F[C@]1(S)O[C@H]1S[C@@]1(C=S)CO1, barrier 17.2 kcal/mol, ΔE = -26.2 kcal/mol  (addition)
* F[C@]1(S)O[C@]1(S)S/C=C1\CO1, barrier 18.7 kcal/mol, ΔE = -20.5 kcal/mol  (addition)

---

# NC1=C[SiH2]C(S)C1
* N[C@]12C[SiH2][C@H](C1)S2, barrier 34.2 kcal/mol, ΔE = 6.5 kcal/mol
* N=C1C[SiH2]C(S)C1, barrier 67.9 kcal/mol, ΔE = 3.5 kcal/mol  ([1,3] hydrogen shift)
* NC1=C[SiH](S)CC1, barrier 68.8 kcal/mol, ΔE = -29.1 kcal/mol
* NC1=C[SiH2]C=C1.S, barrier 69.4 kcal/mol, ΔE = 19.5 kcal/mol  (loss of hydrogen sulfide)
* NC1=C[SiH2]SC=C1.[H][H], barrier 73.1 kcal/mol, ΔE = 13.2 kcal/mol  (loss of hydrogen)
* C/C(N)=C\[SiH2]C=S, barrier 113.1 kcal/mol, ΔE = 18.1 kcal/mol